Isomers by computed energy, kJ/mol (electronic energies, gas phase; best shapes found; machine-learned potential)

C=NC(O)NCC < CCN/C(C)=N\O < CC/N=C/CNO < CCNCCN=O < CCNC1CN1O
0, 48 ± 2, 136 ± 2, 178 ± 2, 194 ± 2

---

CC1CCCSS1 < CCC1CCSS1 < C/C=C/CCSS < C/C=C\CCSS < C=CCC(C)SS < C=CCCCSS < CC(S)CCC=S < C=CCC(C)[SH]=S
0, 19 ± 2, 86 ± 2, 89 ± 2, 90 ± 2, 96 ± 2, 104 ± 2, 160 ± 2

---

CC1(C)SC1(C)NC(N)=O < C[C@H]1CS[C@]1(C)NC(N)=O < C=C(C)C(C)(S)NC(N)=O
0, 11 ± 3, 35 ± 3

---

C#C/C(=C\C)C(C)C < C#CC(/C=C/C)CC < C#CC(CC)CC=C < C#C[C@]1(CC)C[C@H]1C < C=C1[C@@]2(CC)C[C@@]12C
0, 23 ± 1, 32 ± 1, 44 ± 1, 78 ± 1